Calculated relative energies of isomers, eV (gas phase, electronic energies; best shapes found)

CC(=O)C(=C=O)C=O < CC#CC(=O)OC=O < CC(=C=C=O)OC=O < CC(=O)C#COC=O
0.00, 0.82 ± 0.01, 0.96 ± 0.01, 1.62 ± 0.01

CC1(BF)[C]S1 < C=C1[S+]2[BH2-]C12F < C[C@@]12B[C@@]1(F)S2
0.00, 0.56 ± 0.02, 1.06 ± 0.02

C[C@@]1(CN)SC(CF)=C[C@@H]1N < C/C(CN)=C(/N)CC(=S)CF < C=C(CN)[C@@]1(N)C[C@H](CF)S1 < C/C(CN)=C1\C[C-](CF)[SH+]N1
0.00, 0.49 ± 0.03, 0.54 ± 0.03, 2.76 ± 0.04

NC(=O)P(F)/C=C(/[SiH3])Cl < NC(=O)P1[C@@H](F)[C@@]1([SiH3])Cl < N=C(O)P1[C@@H](F)[C@@]1([SiH3])Cl < N/C(O)=P\C(F)C(=[SiH2])Cl
0.00, 1.28 ± 0.03, 1.88 ± 0.03, 2.70 ± 0.03

C=C1OCC=C1NN < C=C/C(=C\C=O)NN < C=C=C(NN)C(C)=O < C=C/C(=N/N)C1CO1 < C#C/C(=C/OC)NN < C=C=C(NN)C1CO1
0.00, 0.01 ± 0.02, 0.50 ± 0.02, 0.95 ± 0.02, 1.76 ± 0.02, 1.83 ± 0.02

N=N/C(C(=O)Cl)=C(/O)S < N=N/C(C(=O)S)=C(/O)Cl < O=C(Cl)C1=NNC1(O)S
0.00, 0.17 ± 0.03, 0.83 ± 0.03